Computed activation energies (gas phase, electronic energies; machine-learned potential, ±0.6 kcal/mol)

reactant: C=C1NCCC(O)O1
product: CC(=O)NCCC=O
barrier: 30.9 kcal/mol

reactant: C=C1NCCC(O)O1
product: C=C(O)NCCC=O
barrier: 46.6 kcal/mol

reactant: C=C1NCCC(O)O1
product: CC1=NCCC(O)O1
barrier: 53.9 kcal/mol

reactant: C=C1NCCC(O)O1
product: CC(=O)NC/C=C/O
barrier: 59.6 kcal/mol

reactant: C=C1NCCC(O)O1
product: C=C(O)NC/C=C/O
barrier: 70.5 kcal/mol

reactant: C=C1NCCC(O)O1
product: C=C=NCCC(O)O
barrier: 76.4 kcal/mol

reactant: C[C@@H](Br)[C@@](F)(S)CN
product: CC(Br)C(=S)CN.F
barrier: 46.7 kcal/mol

reactant: C[C@@H](Br)[C@@](F)(S)CN
product: Br.C=CC(F)(S)CN
barrier: 54.3 kcal/mol

reactant: C[C@@H](Br)[C@@](F)(S)CN
product: CC(Br)/C(S)=C\N.F
barrier: 58.9 kcal/mol

reactant: C[C@@H](Br)[C@@](F)(S)CN
product: CC(Br)C(F)=S.CN
barrier: 76.4 kcal/mol

reactant: C[C@@H](Br)[C@@](F)(S)CN
product: C[C@@H](Br)[C@@](N)(F)CS
barrier: 83.2 kcal/mol